Calculated reactions, lowest barriers found (gas phase, electronic energies; products apart; closed-shell steps only; ±0.5 kcal/mol)

C=C(O)C(F)CC

| product | barrier (kcal/mol) | reaction energy (kcal/mol) | kind |
|---|---|---|---|
| CCC(F)C(C)=O | 59 | -11 | [1,3] hydrogen shift |
| C/C(O)=C/F.C=C | 61 | 28 | loss of ethylene |
| C/C(O)=C\F.C=C | 64 | 32 | loss of ethylene |
| C#CC(F)CC.O | 83 | 32 | loss of water |
| C=C=C(F)CC.O | 90 | 32 | loss of water |